Calculated barriers (electronic energies, gas phase; closed-shell steps only; machine-learned potential)

C[C@H]1[C@@H](C)CS[C@@H]1CN
  C=C1SC[C@H](C)[C@@H]1C.N   barrier 298 ± 3 kJ/mol
  C[C@@H](CS)[C@H](C)/C=C/N   barrier 326 ± 9 kJ/mol
  C=C[C@H](C)[C@@H](CN)SC   barrier 471 ± 3 kJ/mol